Easiest reactions found, calculated (gas phase, no zero-point energy; relative to separate molecules; products apart, ions in contact; closed-shell steps only)

**CC1(S)C=C(Br)NC1**
  C[C@@]12CN[C@@](Br)(C1)S2   activation energy 1.66 ± 0.03 eV   energy change 0.28 ± 0.02 eV
  Cc1c[nH]c(Br)c1.S   activation energy 1.70 ± 0.02 eV   energy change -0.06 ± 0.02 eV  (loss of hydrogen sulfide)
  CC1=CC(Br)=NC1.S   activation energy 1.80 ± 0.03 eV   energy change 0.33 ± 0.02 eV  (loss of hydrogen sulfide)
  CC1(S)[CH-][NH+]=C(Br)C1   activation energy 2.59 ± 0.02 eV   energy change 1.24 ± 0.02 eV  (hydrogen shift)
  C/C(=C/C(=N)Br)CS   activation energy 2.67 ± 0.02 eV   energy change 0.03 ± 0.02 eV
  CN/C(Br)=C\C(C)=S   activation energy 3.26 ± 0.02 eV   energy change -0.01 ± 0.03 eV
  C.SC1=CC(Br)=NC1   activation energy 3.26 ± 0.02 eV   energy change 0.37 ± 0.02 eV  (loss of methane)
  C[C@@]1(S)CN=C[C@H]1Br   activation energy 3.37 ± 0.02 eV   energy change -0.21 ± 0.02 eV


**CCC1C=CCCO1**
  C1=COCCC1.C=C   activation energy 2.71 ± 0.01 eV   energy change 1.08 ± 0.01 eV  (loss of ethylene)
  CC/C=C/CCC=O   activation energy 3.07 ± 0.01 eV   energy change 0.12 ± 0.01 eV
  C/C=C/C=C\CCO   activation energy 3.12 ± 0.01 eV   energy change 0.46 ± 0.01 eV
  C=C/C=C\C(O)CC   activation energy 3.22 ± 0.02 eV   energy change 0.49 ± 0.02 eV
  C1CO[C@@H]2CC[C@@H]2C1   activation energy 4.43 ± 0.01 eV   energy change 0.26 ± 0.01 eV


**C=NC(/C=C/C)CNC**
  C=NC(=C)/C=C/C.CN   activation energy 2.67 ± 0.03 eV   energy change 0.53 ± 0.03 eV  (loss of methylamine)
  C#CC.C/N=C\CNC   activation energy 3.08 ± 0.03 eV   energy change 1.63 ± 0.03 eV
  C=C[C@@H]1[C@@H](CNC)N1C   activation energy 3.14 ± 0.03 eV   energy change 0.63 ± 0.03 eV
  C=C/C=C/CNC.C=N   activation energy 3.65 ± 0.03 eV   energy change 0.86 ± 0.03 eV


**CPNC#CN.OC1=C(F)OO1**
  CPNC=C=[NH2+].[O-]C1=C(F)OO1   activation energy 0.28 ± 0.04 eV   energy change -0.16 ± 0.04 eV  (hydrogen transfer between molecules)


**CC(NS)SN.CN=C=CN=O**
  C/N=C(/C=[NH+]/[O-])NSC(C)NS   activation energy 0.19 ± 0.04 eV   energy change -1.52 ± 0.04 eV  (addition)
  C=C=NC.CC(NSN=O)SN   activation energy 1.72 ± 0.04 eV   energy change -0.29 ± 0.04 eV


**C=C(O)C(C)(N)Br**
  C=C(O)C(C)=[NH2+].[Br-]   activation energy 0.77 ± 0.02 eV   energy change 0.24 ± 0.02 eV  (dissociation)
  C[C@@]1(N)C[C@@]1(O)Br   activation energy 1.69 ± 0.02 eV   energy change 0.75 ± 0.02 eV
  CC(=N)C(C)(O)Br   activation energy 2.14 ± 0.02 eV   energy change -0.26 ± 0.02 eV
  CC(=O)C(C)(N)Br   activation energy 2.57 ± 0.02 eV   energy change -0.50 ± 0.02 eV  ([1,3] hydrogen shift)
  Br.C=C(N)C(=C)O   activation energy 3.42 ± 0.02 eV   energy change 0.93 ± 0.02 eV  (loss of hydrogen bromide)


**CCNN1CCCOC1**
  C1CNCOC1.CC=N   activation energy 3.23 ± 0.03 eV   energy change -0.24 ± 0.03 eV
  C=CCN(CO)NCC   activation energy 3.85 ± 0.03 eV   energy change 0.67 ± 0.03 eV
  C.C=NN1CCCOC1   activation energy 4.70 ± 0.03 eV   energy change 0.61 ± 0.03 eV  (loss of methane)


**CC(C)=CN(C)CO**
  C/N=C/C(C)C.C=O   activation energy 1.59 ± 0.02 eV   energy change 0.60 ± 0.02 eV  (loss of formaldehyde)
  C=O.CNC=C(C)C   activation energy 1.76 ± 0.03 eV   energy change 0.78 ± 0.02 eV  (loss of formaldehyde)
  C/N=C\C(C)C.C=O   activation energy 2.20 ± 0.03 eV   energy change 0.77 ± 0.02 eV  (loss of formaldehyde)
  C=NC=C(C)C.CO   activation energy 3.79 ± 0.02 eV   energy change 0.76 ± 0.02 eV  (loss of methanol)